Computed reactions, easiest found (gas phase, no zero-point energy; reactants and products apart)

CN.O=COc1ccccc1
* CNC=O.Oc1ccccc1, barrier 26.0 ± 0.8 kcal/mol, energy change -9.7 ± 0.8 kcal/mol
* CNC1(OC=O)C=CCC=C1, barrier 53.5 ± 0.8 kcal/mol, energy change 9.9 ± 0.8 kcal/mol  (addition)
* CNC1(OC=O)C=CC=CC1, barrier 61.7 ± 0.8 kcal/mol, energy change 7.2 ± 0.8 kcal/mol  (addition)
* CNC1CC=CC=C1OC=O, barrier 64.8 ± 0.8 kcal/mol, energy change 13.9 ± 0.8 kcal/mol  (addition)


CN.O=CC(=O)O
* CNC(O)C(=O)O, barrier 23.2 ± 0.5 kcal/mol, energy change -19.4 ± 0.5 kcal/mol  (addition)
* CNC(=O)C=O.O, barrier 28.1 ± 0.5 kcal/mol, energy change -11.3 ± 0.5 kcal/mol


C=O.CN
* CNCO, barrier 22.8 ± 0.3 kcal/mol, energy change -17.6 ± 0.3 kcal/mol  (addition)
* COCN, barrier 55.3 ± 0.3 kcal/mol, energy change -15.5 ± 0.3 kcal/mol
* CNC=O.[H][H], barrier 58.3 ± 0.3 kcal/mol, energy change -10.3 ± 0.3 kcal/mol
* CN.[C-]#[O+].[H][H], barrier 59.3 ± 0.4 kcal/mol, energy change 5.2 ± 0.3 kcal/mol  (loss of hydrogen)


CN.O=CC1CC1
* CNC(O)C1CC1, barrier 27.9 ± 0.5 kcal/mol, energy change -11.3 ± 0.5 kcal/mol  (addition)
* C1CC1.CNC=O, barrier 65.6 ± 0.5 kcal/mol, energy change -11.7 ± 0.5 kcal/mol


CC(=O)OC=O.CN
* CC(=O)O.CNC=O, barrier 2.4 ± 0.6 kcal/mol, energy change -19.2 ± 0.6 kcal/mol
* CNC(O)OC(C)=O, barrier 23.3 ± 0.6 kcal/mol, energy change -16.4 ± 0.6 kcal/mol  (addition)
* C=N.C=O.CC(=O)O, barrier 44.4 ± 0.6 kcal/mol, energy change 24.3 ± 0.6 kcal/mol  (loss of formaldehyde)
* CC(=O)O.OC1CN1, barrier 71.1 ± 0.6 kcal/mol, energy change 14.1 ± 0.6 kcal/mol


C=CC=O.CN.O.O
* C=CC(O)O.CN.O, barrier -3.1 ± 0.6 kcal/mol, energy change -6.9 ± 0.6 kcal/mol


CN.O=COC(F)(F)F
* CNC=O.F.O=C(F)F, barrier 8.9 ± 0.6 kcal/mol, energy change -5.7 ± 0.6 kcal/mol  (loss of hydrogen fluoride)
* C=N.OCOC(F)(F)F, barrier 40.5 ± 0.6 kcal/mol, energy change 14.1 ± 0.6 kcal/mol


BC.O=CCl
* CBOCCl, barrier 5.7 ± 0.4 kcal/mol, energy change -51.9 ± 0.3 kcal/mol  (addition)
* C=O.CBCl, barrier 8.8 ± 0.4 kcal/mol, energy change -27.6 ± 0.3 kcal/mol
* CBCl.[C-]#[O+].[H][H], barrier 11.2 ± 0.4 kcal/mol, energy change -22.4 ± 0.4 kcal/mol  (loss of hydrogen)
* C.[O+]#C[BH2-]Cl, barrier 28.9 ± 0.3 kcal/mol, energy change -35.7 ± 0.3 kcal/mol